Calculated relative energies of isomers, kcal/mol (electronic energies, gas phase; best shapes found; ±0.5 kcal/mol)

CNCC(C)=N  0.0
CNN=C(C)C  13.1
C=C(C)NNC  24.3
C=C([CH2-])[NH2+]NC  84.4

---

CN=C=C=C(C)O  0.0
C=NC(O)=C=CC  1.9
C=NC#CC(C)O  8.8
CN=C=C1CC1O  17.4
CN=C=C1OC1C  25.2